Computed reactions, easiest found (gas phase, no zero-point energy)

Start: C[C@H]1[C@@H]2OCCN12
  CC1=NCCOC1   energy change -21 ± 1 kcal/mol, activation energy 51 ± 2 kcal/mol